Hydrogen shift, calculated barrier and reaction energy (electronic energies, gas phase; closed-shell steps only; machine-learned potential)

(barrier, reaction energy; kJ/mol)
- CN1C2CC(=S)N1CCC2=S → C[NH+]1C2C=C([S-])N1CCC2=S: 219 ± 3, 122 ± 3
- C=C1CC(=O)C=C=N1 → C=C1C=C([O-])C=C=[NH+]1: 244 ± 2, 65 ± 9
- CC1(C)N=CCCN1 → CC1(C)[N-]C=CC[NH2+]1: 252 ± 2, 157 ± 2
- S=C(Cl)C1=CCON1 → [S-]/C(Cl)=C1\C=CO[NH2+]1: 253 ± 2, 102 ± 2
- O=C1NCC2CC=C12 → O=C1[NH2+]CC2=C1[CH-]C2: 367 ± 2, 306 ± 9
- CO[C@@H]1CO[C@H]1CN → CO[C-]1C[OH+]C1CN: 376 ± 2, 368 ± 2